Isomers by computed energy, kcal/mol (gas phase, electronic energies; best shapes found; from a machine-learned potential, ±0.6 kcal/mol)

N=C1CCC(N)N1 < N#CCCC(N)N < N=C=CCC(N)N < N#CC[CH-]C(N)[NH3+]
0, 7, 34, 71

C=C/C(=N/C)SC < C=NC1(SC)CC1 < CS[C@@]12C[C@@H]1N2C < CSC12[CH-]C1[NH+]2C
0, 9, 44, 98

C=CC(=N)CC/C(Cl)=N/C < C=CC1=NN(C)C(Cl)CC1 < C=CC(=N)CCC(Cl)N=C < C=CC(C/C=C/Cl)/N=N/C ≈ C=C=C1CCC(Cl)N(C)N1 < C=CC1=N[NH+](C)C(Cl)[CH-]C1
0, 3, 8, 34, 34, 81

N/C=C(\N)Br < N[C]C(N)Br < N=C[C-]([NH3+])Br
0, 26, 38

OCC1(P)CCSP1 < C=C(P)CCSPO < OC1(P)CCSPC1 < CCSPC(=P)CO < C=CC(P)(CO)PS < OCC(=P)CCSP < OCC12CCS[PH2]1P2
0, 1, 2, 17, 19, 24, 41

N#CC1(Br)CCC1=O < C=C(O)/C=C(/Br)C#N < C=C(O)/C=C(\Br)C#N < C[C@@H]1C(=O)[C@@]1(Br)C#N < N#C[C@@]1(Br)[C@@H]2C[C@@]21O < N=C=C(Br)C1CC1=O < C=CC(Br)([C]O)C#N
0, 3, 4, 22, 35, 44, 53

C=C/C(=C/C)CC(N)C(N)=O < N[C@@H]1C[C@@H]2CCC=C2O[C@@H]1N < C=C[C@@]12CCN[C@@H](O1)[C@H](N)C2 < C=CC1(C=C)C[C@@H](N)[C@@H](N)O1 < C=C[C@@]12C[C@@H](N)[C@@](N)(O1)[C@H]2C < C=CC(O)(C=C)CC(N)C=N < C=CC(C)(C=C)OC(N)C=N
0, 3, 13, 23, 24, 35, 41

CCC(=S)CC=O < CCC(=S)/C=C/O < CCC1=CC(O)S1
0, 2, 9

C=C(C(N)=S)C(C)CC < C=C(C(=N)S)C(C)CC < CC[C@@H](C)[C@]1(C)SC1=N ≈ CC[C@@H](C)[C@@]1(C)SC1=N < CC/C(C)=C1/CC1(N)S
0, 12, 13, 13, 35

C=CN(C#CC)N(C)C < C=CN(C#C[CH2-])[NH+](C)C < C=[C-]N(C#CC)[NH+](C)C
0, 55, 64